Calculated reactions, lowest barriers found (electronic energies, gas phase; products apart; closed-shell steps only)

**C/C=C1/CSOCC1C**
  C/C=C(/C=S)C(C)CO   ΔE = -1.4 ± 0.7 kcal/mol, barrier 66.5 ± 0.6 kcal/mol
  C.C=CC1=CCOSC1   ΔE = 18.7 ± 0.6 kcal/mol, barrier 80.7 ± 2.1 kcal/mol


**O=C=C1PCC1F**
  O=C(F)C1=CCP1   ΔE = -14.5 ± 0.5 kcal/mol, barrier 46.0 ± 0.5 kcal/mol
  F.O=C=C1C=CP1   ΔE = 15.8 ± 0.5 kcal/mol, barrier 58.4 ± 0.5 kcal/mol
  O=C=C=CCPF   ΔE = -1.7 ± 0.5 kcal/mol, barrier 67.7 ± 0.5 kcal/mol
  O=CC1=C(F)CP1   ΔE = -0.7 ± 0.5 kcal/mol, barrier 81.5 ± 0.5 kcal/mol